Addition, calculated barrier and reaction energy (electronic energies, gas phase; relative to separate molecules; from a machine-learned potential)

barrier, reaction energy in kJ/mol
- C=C=C(N)N=C.[SiH3]C1=C2CN12 → C=C([SiH2]C1=C2CN21)/C(N)=N\C: 61 ± 3, -233 ± 3
- C/C=C(\F)CS.C=C1NNC1Cl → C[C@H](CC1=NN[C@H]1Cl)[C@H](F)CS: 144 ± 4, -131 ± 4
- C=CC(P)CBr.CC1CC=C1F → C[C@H]1C[C@@H](C/C=C(/P)CBr)[C@@H]1F: 159 ± 4, -130 ± 4
- CC(=S)C(=S)Cl.OCC(O)(O)Cl → CC(=S)[C@](S)(Cl)O[C@@](O)(Cl)CO: 165 ± 4, -4 ± 4
- C/N=C1\CCN1.O=C1C=C1Br → CN(C1=CCN1)C1(O)C=C1Br: 166 ± 3, +26 ± 3
- C=C1SC1CBr.N#COCS → N#COCSC[C@H]1S[C@@H]1CBr: 218 ± 9, -133 ± 3